Calculated reaction path (electronic energies, gas phase; ±1.8 kJ/mol)

O=[N+]([O-])OCS → C=S.O=[N+]([O-])O

Reactant (Å):
C 0.747 -0.493 -0.285
O -0.666 -0.730 -0.303
N -1.425 0.426 -0.035
O -2.596 0.204 0.031
O -0.829 1.468 0.084
S 1.467 -0.364 1.352
H 1.143 -1.396 -0.739
H 0.987 0.373 -0.890
H 1.214 0.937 1.520

Transition state (Å), 149 kJ/mol above it:
C 0.053 -1.112 0.606
O -1.019 0.276 0.212
N -0.519 1.187 -0.539
O 0.682 1.019 -1.024
O -1.136 2.166 -0.811
S 1.589 -0.585 1.077
H -0.067 -1.564 -0.372
H -0.622 -1.499 1.360
H 1.266 0.377 -0.292

Product (Å), at 44 kJ/mol:
C 0.182 -1.682 1.220
O -1.166 0.568 -0.612
N -0.557 1.499 -1.102
O 0.791 1.558 -0.836
O -0.972 2.382 -1.793
S 1.609 -0.955 1.039
H -0.716 -1.283 0.764
H 0.092 -2.590 1.806
H 0.963 0.771 -0.267

Bond lengths, start to saddle to product (Å; atoms in order): C1–O2 1.43, 1.80, 3.20; S6–H9 1.34, 1.70, 2.26; O5–H9 2.55, 3.04, 2.94